Computed barriers and reaction energies (electronic energies, gas phase; closed-shell steps only; ±0.6 kcal/mol)

Cl/[C:1](=C\C#[CH:3])O[CH2:2]Br>>Cl[C@:1]1(C=C=[CH2:3])O[C@H:2]1Br
broken C2–H4; formed C1–C2, C3–H4
ΔE = 5.2 kcal/mol   activation energy 86.4 kcal/mol

O=C1C=C(F)C[C:2]([BH2:1])=[CH:3]1>>O=C1C=C(F)C[C@@H:2]2[BH:1][C@@H:3]12
broken B1–H4; formed B1–C3, C2–H4
ΔE = 37.7 kcal/mol   activation energy 50.0 kcal/mol

O=C1C=C(F)C[C:2]([BH2:1])=[CH:3]1>>O=C1C=C(F)C[C@H:2]2[BH:1][C@@H:3]12
broken B1–H4; formed B1–C3, C2–H4
ΔE = 16.4 kcal/mol   activation energy 61.8 kcal/mol

BC1=CC(=[O:1])C=C(F)[CH2:2]1>>Bc1cc([OH:1])cc(F)[cH:2]1
broken C2–H3; formed O1–H3
ΔE = -16.4 kcal/mol   activation energy 96.7 kcal/mol